Computed barriers and reaction energies (gas phase, electronic energies; machine-learned potential, ±0.6 kcal/mol)

CC[C:1]1(NC)C=C[O:2]1 → CC/[C:1](=C\C=[O:2])NC (ring opening): broken C1–O2; barrier 7 kcal/mol; reaction energy -29 kcal/mol